Calculated reactions, lowest barriers found (gas phase, no zero-point energy; reactants and products apart; closed-shell steps only; machine-learned potential)

Start: CN[C@@H]1O[C@@H](N)C1=S

| product | barrier (kcal/mol) | reaction energy (kcal/mol) |
|---|---|---|
| CNC(=O)[C@H]1S[C@@H]1N | 34.4 ± 0.6 | -37.8 ± 0.6 |
| CNC=C=S.NC=O | 41.9 ± 2.1 | +1.4 ± 0.6 |
| CN1[C@@H]2O[C@@H](N)[C@@]21S | 52.2 ± 0.6 | +21.3 ± 0.6 |
| CNC(O)C(=S)C=N | 59.0 ± 0.6 | -10.4 ± 0.6 |

---

Start: CCC1=CC(=O)O1

| product | barrier (kcal/mol) | reaction energy (kcal/mol) |
|---|---|---|
| CCC(=O)C=C=O | 2.8 ± 0.3 | -14.4 ± 0.3 |
| C#CCC.O=C=O | 41.2 ± 0.3 | -9.7 ± 0.3 |

---

Start: CCC1=C=CCOC1(N)F

| product | barrier (kcal/mol) | reaction energy (kcal/mol) |
|---|---|---|
| C=CC#CCC.NC(=O)F | 27.4 ± 0.7 | -22.5 ± 0.7 |
| C#C/C(CC)=C(/N)F.C=O | 30.9 ± 0.7 | +12.2 ± 0.7 |
| C#C/C(CC)=C(\N)F.C=O | 30.9 ± 0.7 | +9.4 ± 0.7 |
| CCC1=C=CCOC1=N.F | 36.8 ± 0.7 | +10.5 ± 0.7 |

---

Start: CC#CN.CON1C(C=N)=NN1C

| product | barrier (kcal/mol) | reaction energy (kcal/mol) |
|---|---|---|
| C=C=C(N)C(N)C1=NN(C)N1OC | 25.3 ± 1.0 | -21.8 ± 0.9 |

---

Start: C/C=N\SC/C(O)=C/C

| product | barrier (kcal/mol) | reaction energy (kcal/mol) |
|---|---|---|
| C[C@@H]1NSCC(=O)[C@H]1C | 32.1 ± 0.6 | -18.9 ± 0.6 |
| CCN1SCC(=O)C1C | 54.1 ± 0.6 | -8.9 ± 0.7 |
| C/C=N\SC.CC=C=O | 95.6 ± 0.6 | +22.2 ± 0.6 |

---

Start: C=C/C(Cl)=C(/O)CC

| product | barrier (kcal/mol) | reaction energy (kcal/mol) |
|---|---|---|
| C/C=C(O)/C(Cl)=C\C | 41.0 ± 0.6 | +4.0 ± 0.6 |
| C/C=C(O)\C(Cl)=C/C | 43.0 ± 0.6 | +4.9 ± 0.6 |
| C/C=C(/Cl)C1(O)CC1 | 62.5 ± 2.1 | +16.5 ± 0.6 |
| C=CC(Cl)=C=CC.O | 90.5 ± 0.6 | +32.9 ± 0.6 |
| C=CC(Cl)=C=O.CC | 95.8 ± 0.6 | +28.6 ± 0.6 |

---

Start: CC1(O)OCCO1

| product | barrier (kcal/mol) | reaction energy (kcal/mol) |
|---|---|---|
| CC(=O)OCCO | 37.6 ± 0.3 | -7.6 ± 0.3 |
| C=C(O)OCCO | 60.8 ± 0.3 | +18.7 ± 0.3 |
| C=C1OCCO1.O | 60.9 ± 0.3 | +22.8 ± 0.3 |
| CC(=O)O.CC=O | 67.3 ± 0.3 | -5.1 ± 0.3 |
| C.O=C1OCCO1 | 80.3 ± 0.3 | -3.4 ± 0.3 |

---

Start: CC([O-])c1ccncc1

| product | barrier (kcal/mol) | reaction energy (kcal/mol) |
|---|---|---|
| CC(O)C1=C=C[N-]C=C1 | 17.6 ± 0.6 | +14.2 ± 0.7 |
| [CH2-]C(O)c1ccncc1 | 39.5 ± 0.6 | +24.8 ± 0.7 |
| CC(O)=C1C=C[N-]C=C1 | 46.0 ± 0.7 | +6.5 ± 0.6 |
| COC=C1C=C[N-]C=C1 | 47.4 ± 2.1 | +19.5 ± 0.7 |

---

Start: C=C(CC(CC)NC)NC

| product | barrier (kcal/mol) | reaction energy (kcal/mol) |
|---|---|---|
| C=C(C/C=C/C)NC.CN | 71.8 ± 0.7 | +17.9 ± 0.7 |
| C=C(C)NC.CC/C=N/C | 100.3 ± 0.7 | +14.6 ± 0.7 |
| C=C(C)NC.CC/C=N\C | 102.8 ± 0.7 | +18.5 ± 0.7 |
| C=C(C/C=N/C)NC.CC | 105.6 ± 0.7 | +14.0 ± 0.7 |

---

Start: CC1(c2ccc(Cl)cc2)OCCO1

| product | barrier (kcal/mol) | reaction energy (kcal/mol) |
|---|---|---|
| C=C(OCCO)c1ccc(Cl)cc1 | 67.0 ± 0.9 | +12.8 ± 0.9 |
| C=C1OCCO1.Clc1ccccc1 | 93.9 ± 0.9 | +25.5 ± 0.9 |
| CC1(c2cc#ccc2)OCCO1.Cl | 104.4 ± 0.9 | +80.1 ± 0.9 |

---

Start: ClC1=CC1C1(Cl)CC1

| product | barrier (kcal/mol) | reaction energy (kcal/mol) |
|---|---|---|
| ClC1=CC=C(Cl)CC1 | 63.2 ± 2.1 | -65.4 ± 0.6 |
| Cl.ClC1=CC1C1=CC1 | 66.4 ± 0.6 | +41.8 ± 0.6 |
| C/C=C(/Cl)C1C=C1Cl | 67.5 ± 2.1 | -6.9 ± 0.6 |
| C=C[C@@H](Cl)[C@H]1C=C1Cl | 69.1 ± 0.6 | -5.2 ± 0.6 |
| Cl.ClC1=CC1=C1CC1 | 78.1 ± 0.6 | +34.1 ± 0.6 |

---

Start: C/C=C(/O)OC(C)C(=O)O

| product | barrier (kcal/mol) | reaction energy (kcal/mol) |
|---|---|---|
| C/C=C1\OC(C)C(O)(O)O1 | 39.9 ± 0.4 | +4.2 ± 0.4 |
| C/C=C1/OC(=O)C(C)O1.O | 48.4 ± 0.4 | +5.6 ± 0.4 |
| CCC(=O)OC(C)C(=O)O | 49.0 ± 0.4 | -27.0 ± 0.4 |